Calculated reactions, lowest barriers found (gas phase, no zero-point energy; reactants and products apart; from a machine-learned potential)

Start: C=CC(=C)C.CC(=O)OCF
* C=CC(C)(C)OC(=C)OCF, energy change 72 ± 3 kJ/mol   Ea = 195 ± 3 kJ/mol  (addition)
* C/C=C(/C)CC(F)OC(C)=O, energy change -109 ± 3 kJ/mol   Ea = 250 ± 9 kJ/mol  (addition)
Start: C[C@H]1O[C@@H](N)OCC1=N
* CC(OC=N)C(=N)CO, energy change 8 ± 3 kJ/mol   Ea = 222 ± 3 kJ/mol
* CC(O)C(=N)COC=N, energy change 8 ± 3 kJ/mol   Ea = 273 ± 3 kJ/mol
Start: CBC.FCS
* CB(C)F.CS, energy change -241 ± 2 kJ/mol   Ea = 147 ± 2 kJ/mol